Calculated reaction path (gas phase, no zero-point energy; machine-learned potential, ±3 kJ/mol)

C=C(C)[C@H](Cl)[C@H](C)C=S → C=C1C[C@H](S)[C@@H](C)[C@H]1Cl

Reactant (Å):
C -2.00 -0.63 -0.18
C -0.98 -0.38 0.65
C -0.57 -1.34 1.72
C -0.17 0.89 0.58
Cl -1.20 2.33 0.29
C 0.97 0.88 -0.47
C 0.48 0.76 -1.91
C 1.91 -0.25 -0.17
S 3.38 -0.09 0.48
H -2.32 0.09 -0.92
H -2.55 -1.56 -0.11
H 0.48 -1.62 1.65
H -0.71 -0.89 2.70
H -1.17 -2.25 1.68
H 0.28 1.07 1.55
H 1.51 1.82 -0.34
H -0.01 -0.19 -2.08
H -0.22 1.56 -2.14
H 1.33 0.84 -2.59
H 1.54 -1.24 -0.44

Transition state (Å), 122 kJ/mol above it:
C -0.83 -1.29 -0.24
C -0.83 -0.49 0.90
C -0.34 -1.04 2.14
C -0.51 0.94 0.58
Cl -1.99 1.81 0.04
C 0.62 0.84 -0.50
C 0.30 1.44 -1.86
C 0.93 -0.67 -0.60
S 2.16 -1.34 0.37
H -1.30 -0.91 -1.13
H -0.83 -2.37 -0.13
H 0.78 -1.24 1.85
H -0.34 -0.36 2.98
H -0.75 -2.01 2.40
H -0.18 1.48 1.46
H 1.50 1.33 -0.09
H -0.56 0.95 -2.31
H 0.08 2.50 -1.79
H 1.16 1.30 -2.51
H 0.90 -1.07 -1.61

Product (Å), at -76 kJ/mol:
C -0.33 -1.52 0.25
C -1.05 -0.43 1.02
C -1.81 -0.58 2.10
C -0.71 0.90 0.40
Cl -1.99 1.34 -0.80
C 0.63 0.64 -0.30
C 1.09 1.67 -1.30
C 0.43 -0.78 -0.85
S 1.94 -1.60 -1.42
H -1.01 -2.27 -0.16
H 0.36 -2.04 0.91
H 2.55 -1.62 -0.22
H -2.26 0.27 2.59
H -2.01 -1.56 2.51
H -0.68 1.72 1.11
H 1.36 0.57 0.52
H 0.38 1.77 -2.12
H 1.20 2.65 -0.83
H 2.06 1.38 -1.71
H -0.18 -0.71 -1.75

Bond lengths, start to saddle to product (Å; atoms in order): C3–H12 1.09, 1.17, 5.05; C1–C8 3.93, 1.91, 1.54; S9–H12 3.47, 2.03, 1.34


C=CNC/C(C)=C(\C)N → C=C(C)C(C)(N)CC=N ([3,3] sigmatropic shift)

Reactant (Å):
C -3.16 0.41 0.19
C -2.15 -0.45 0.37
N -1.34 -0.54 1.49
C 0.07 -0.89 1.25
C 0.80 0.12 0.41
C 0.94 1.49 1.01
C 1.25 -0.11 -0.83
C 1.19 -1.41 -1.58
N 1.91 0.89 -1.57
H -3.39 1.17 0.93
H -3.78 0.34 -0.68
H -1.93 -1.19 -0.39
H -1.44 0.25 2.11
H 0.54 -0.97 2.23
H 0.09 -1.88 0.80
H 0.24 2.21 0.57
H 0.74 1.47 2.09
H 1.95 1.89 0.88
H 2.18 -1.67 -1.94
H 0.53 -1.32 -2.45
H 0.83 -2.23 -0.97
H 1.86 0.76 -2.56
H 1.64 1.83 -1.32

Transition state (Å), 145 kJ/mol above it:
C -1.72 0.20 -0.50
C -1.88 -0.90 0.32
N -1.53 -0.94 1.61
C 0.55 -0.98 1.41
C 0.80 0.13 0.62
C 1.02 1.47 1.28
C 0.54 0.11 -0.76
C 0.62 -1.15 -1.58
N 0.84 1.25 -1.51
H -1.65 1.19 -0.07
H -2.05 0.16 -1.54
H -2.09 -1.86 -0.14
H -1.47 0.01 1.96
H 0.76 -0.93 2.47
H 0.55 -1.97 0.99
H 0.18 2.15 1.12
H 1.15 1.35 2.35
H 1.91 1.96 0.88
H 1.66 -1.35 -1.83
H 0.06 -1.04 -2.51
H 0.22 -2.01 -1.05
H 0.44 1.24 -2.44
H 0.67 2.12 -1.05

Product (Å), at -6 kJ/mol:
C -1.34 0.30 -0.51
C -2.05 -0.81 0.21
N -2.39 -0.83 1.44
C 1.22 -0.98 1.35
C 0.86 0.11 0.68
C 1.07 1.47 1.28
C 0.19 0.07 -0.69
C 0.43 -1.25 -1.42
N 0.78 1.12 -1.52
H -1.50 1.23 0.03
H -1.77 0.41 -1.51
H -2.29 -1.70 -0.38
H -2.12 0.04 1.89
H 1.65 -0.91 2.34
H 1.09 -1.98 0.95
H 0.15 2.07 1.28
H 1.40 1.39 2.31
H 1.82 2.03 0.72
H 1.50 -1.41 -1.55
H -0.05 -1.21 -2.40
H 0.01 -2.10 -0.88
H 0.37 1.08 -2.44
H 0.56 2.04 -1.15

Changing bonds at start, saddle and product (Å; atoms numbered as listed): N3–C4 1.47, 2.09, 3.62; C1–C7 4.55, 2.28, 1.56